Loss of hydrogen: 10 computed examples (gas phase, electronic energies; closed-shell steps only)

barrier in kcal/mol
- C=CBCO → C=CB1CO1.[H][H]: 40 ± 1
- C/C=N/CC(C)(O)C#N → C/C=N/[C@@H]1O[C@]1(C)C#N.[H][H]: 92 ± 1
- CC1ON1O → CC(=O)N=O.[H][H]: 44 ± 1
- FC1CC[SiH2]C1 → FC1C=[SiH]CC1.[H][H]: 89 ± 1
- N[Si@@H]1NCC[C@H]1O → N/[Si-]=[NH+]/CCC=O.[H][H]: 62 ± 1
- N=C=C(Br)CN → N#C/C(Br)=C/N.[H][H]: 62 ± 1
- CC/C=C(/N)CC1(C)BO1 → CC[C@@H]1C(=N)[C@H]1[C@@]1(C)BO1.[H][H]: 101 ± 2
- CCPC(C)(C)C → C/C=P\C(C)(C)C.[H][H]: 97 ± 1
- NC#CCC1CC1 → N=C=C=CC1CC1.[H][H]: 86 ± 1
- C/C(Br)=C(\O)C(=N)N → C=C(Br)C(=O)C(=N)N.[H][H]: 73 ± 1